Calculated barriers (electronic energies, gas phase; machine-learned potential)

From C[Si](C)(C)C(N)(O)Cc1ccncc1

| product | barrier (kcal/mol) | kind |
|---|---|---|
| C[Si](C)(C)C(=O)Cc1ccncc1.N | 40.4 ± 1.0 | loss of ammonia |
| C[Si](C)(C)C(=N)Cc1ccncc1.O | 54.5 ± 1.0 | loss of water |
| C[Si](C)(C)C(N)=O.Cc1ccncc1 | 59.3 ± 1.0 |  |

---

From N[C@](O)(C[C@@H]1CO1)c1cccs1

| product | barrier (kcal/mol) | kind |
|---|---|---|
| N.O=C(CC1CO1)c1cccs1 | 41.6 ± 0.8 | loss of ammonia |
| N=C(CC1CO1)c1cccs1.O | 50.0 ± 0.8 | loss of water |
| N/C(=C\C1CO1)c1cccs1.O | 53.3 ± 0.9 | loss of water |
| CC(=O)CC(N)(O)c1cccs1 | 66.0 ± 2.2 |  |
| NC(=O)CC1CO1.c1ccsc1 | 67.7 ± 0.8 |  |
| N[C@@]1(C[C@@H]2CO2)O[C@@]12CC=CS2 | 73.5 ± 0.8 |  |
| N[C@]1(O)C[C@H]2O[C@H]2[C@@H]2C=C[C@@H]1S2 | 98.0 ± 0.8 |  |

---

From CC(C)CC(N)(O)C(=O)O

| product | barrier (kcal/mol) | kind |
|---|---|---|
| CC(C)CC(=O)C(=O)O.N | 39.1 ± 0.7 | loss of ammonia |
| CC(C)CC(N)=O.O.[C-]#[O+] | 53.7 ± 0.7 |  |
| CC(C)CC(=N)C(=O)O.O | 58.6 ± 0.7 | loss of water |
| CC(C)CC1(O)NC1(O)O | 72.5 ± 0.7 |  |

---

From C=CCCC(N)(O)Br

| product | barrier (kcal/mol) | kind |
|---|---|---|
| Br.C=CCCC(N)=O | 6.7 ± 0.6 | loss of hydrogen bromide |
| C=CCCC(=O)Br.N | 37.2 ± 0.6 | loss of ammonia |
| NC1(Br)CCCCO1 | 64.6 ± 0.6 |  |
| Br.O=C1CCCCN1 | 76.3 ± 0.6 | loss of hydrogen bromide |

---

From COC(=O)CC(N)O

| product | barrier (kcal/mol) | kind |
|---|---|---|
| COC(=O)CC=O.N | 38.6 ± 0.6 | loss of ammonia |
| CO/C(O)=C/C(N)O | 53.4 ± 0.6 |  |
| CO[C@]1(O)C[C@@H](N)O1 | 54.3 ± 0.6 |  |
| COC(=O)CC=N.O | 55.8 ± 0.6 | loss of water |
| COC(C)=O.NC=O | 57.3 ± 0.6 |  |
| CO.O=C1CC(O)N1 | 61.5 ± 0.6 | loss of methanol |
| CO/C(O)=C\C(N)O | 73.9 ± 0.6 | [1,3] hydrogen shift |

---

From C[Si](C)(C)CC(N)O

| product | barrier (kcal/mol) | kind |
|---|---|---|
| C=CN.C[Si](C)(C)O | 37.9 ± 0.6 |  |
| C[Si](C)(C)CC=O.N | 40.3 ± 0.6 | loss of ammonia |
| C[Si](C)(C)CC=N.O | 51.3 ± 0.6 | loss of water |
| C[Si](C)(C)/C=C/N.O | 54.4 ± 0.6 | loss of water |
| C[Si](C)(C)/C=C/O.N | 65.0 ± 0.6 | loss of ammonia |
| C[Si](C)(C)C.NC=O | 73.7 ± 0.6 |  |
| C[Si](C)(C)C.N=CO | 89.2 ± 0.6 |  |